Easiest reactions found, calculated (electronic energies, gas phase; products apart)

{"reactant": "[N-]=[N+]=NCC(O)CCO", "reactions_kcal_mol": [{"product": "N#N.N=CC(O)CCO", "barrier": 43.5, "reaction_energy": -50.5, "error": 2.1, "type": "loss of nitrogen"}, {"product": "N#N.OC1CC[OH+][N-]C1", "barrier": 48.3, "reaction_energy": 29.9, "error": 2.1, "type": "loss of nitrogen"}, {"product": "C=NC(O)CCO.N#N", "barrier": 48.5, "reaction_energy": -47.6, "error": 2.1, "type": "loss of nitrogen"}, {"product": "C=C(O)CCO.[N-]=[N+]=N", "barrier": 52.5, "reaction_energy": 14.6, "error": 0.6}, {"product": "[NH-][N+]1=NCC(CCO)O1", "barrier": 80.3, "reaction_energy": 41.4, "error": 0.6}]}

---

{"reactant": "CC1(C)CC2ON21", "reactions_kcal_mol": [{"product": "CC1(C)CC(=O)N1", "barrier": 37.9, "reaction_energy": -67.2, "error": 2.1}]}

---

{"reactant": "O=C1[C@@H]2CN(N2)[C@@H]1Cl", "reactions_kcal_mol": [{"product": "C=NC(Cl)C(=O)C=N", "barrier": 29.2, "reaction_energy": -30.1, "error": 2.1}, {"product": "C=[N+]1NC=C([O-])C1Cl", "barrier": 35.2, "reaction_energy": 23.8, "error": 0.6, "type": "ring opening"}, {"product": "NC1CN=C(Cl)C1=O", "barrier": 58.6, "reaction_energy": -50.2, "error": 0.6}, {"product": "CN1[NH+]=C=C([O-])C1Cl", "barrier": 84.3, "reaction_energy": 10.8, "error": 0.6}]}

---

{"reactant": "CC1=C(N)C(S)OC1", "reactions_kcal_mol": [{"product": "C/C(CO)=C(\\N)C=S", "barrier": 36.5, "reaction_energy": 6.2, "error": 0.6}, {"product": "Cc1cocc1N.S", "barrier": 42.6, "reaction_energy": 7.8, "error": 0.6, "type": "loss of hydrogen sulfide"}, {"product": "C=C(C)C(N)(S)C=O", "barrier": 49.2, "reaction_energy": 5.2, "error": 0.6}]}